Computed reactions, easiest found (gas phase, no zero-point energy; reactants and products apart; closed-shell steps only; from a machine-learned potential, ±0.7 kcal/mol)

reaction, barrier, reaction energy (kcal/mol)
C=NC(C)=O.CC1=CC(=N)O1 -> CC1=NC[C@H]2C(=N)O[C@@]2(C)O1 | 9.5 | -47.8
CC(Cl)C(C)(C)/C=C(\F)P -> C=CC(C)(C)/C=C(\F)P.Cl | 56.0 | +22.3
CC(Cl)C(C)(C)/C=C(\F)P -> CC(Cl)C(C)(C)CC(F)=P | 58.7 | -1.2
CC(Cl)C(C)(C)/C=C(\F)P -> CC(Cl)C(C)(C)C=C=P.F | 60.9 | +16.6
CC(Cl)C(C)(C)/C=C(\F)P -> C=CCl.CC(C)=CC(F)P | 66.9 | +28.3
CC(Cl)C(C)(C)/C=C(\F)P -> CC1(C)C[C@](F)(P)C[C@@H]1Cl | 102.8 | -16.6
O=[N+]([O-])COP(=O)(O)O -> O=P(O)(O)O/C=[N+](/[O-])O | 44.2 | +20.4
O=[N+]([O-])COP(=O)(O)O -> C=O.O=NOP(=O)(O)O | 49.7 | +21.8
O=[N+]([O-])COP(=O)(O)O -> O=NOCOP(=O)(O)O | 51.6 | +0.2
O=[N+]([O-])COP(=O)(O)O -> O=P(O)(O)O/C=[N+](\[O-])O | 68.3 | +14.5